Loss of water, calculated barrier and reaction energy (gas phase, electronic energies; products apart; closed-shell steps only; machine-learned potential, ±0.02 eV)

(barrier, reaction energy; eV)
C=C=C1N=C(F)CC1O → C=C=C1C=CC(F)=N1.O: 2.61, 0.27
C[C@H]1C[C@@H](O)CN1C → CC1C=CCN1C.O: 3.05, 0.66
CSC(O)/N=C(\C)CCBr → C=C(CCBr)/N=C\SC.O: 2.48, 0.56
CCSC(C)(O)S → C=C(S)SCC.O: 3.01, 0.60
C=C[C@H]1C[C@H](O)P1 → C=CC1CC=P1.O: 2.36, 0.46
N#CN(O)CC=O → N#C/N=C/C=O.O: 2.56, -1.13
CCC(C)(O)/C=C(/C)Cl → C=C(Cl)/C=C(/C)CC.O: 3.72, 0.61
C[C@H](C[C@@H](O)S)C(C)(C)P → CC(/C=C/S)C(C)(C)P.O: 3.10, 0.55
CC(CCl)SC(O)O → CC(CCl)SC=O.O: 1.82, -0.01
CCS/C=C(\N)O → CCSC=C=N.O: 2.83, 1.21
C[C@H]1C[C@@H](O)CN1C → CC1CC=CN1C.O: 3.37, 0.47
C=C1C(O)=C(O)C1(O)F → C=C1C(=O)C(O)=C1F.O: 3.44, 0.36
C=C(S)C(O)CC → C=C(S)/C=C\C.O: 3.23, 0.53
CCSC(C)(O)S → CCSC(C)=S.O: 1.59, 0.04
CC#C[C@H](SN)[C@H](C)O → CC#C/C(=C\C)SN.O: 2.85, 0.45